Calculated reactions, lowest barriers found (gas phase, no zero-point energy; reactants and products apart; from a machine-learned potential, ±0.7 kcal/mol)

Start: C=C(CC)C/C=N/CNC

| product | reaction energy (kcal/mol) | barrier (kcal/mol) | kind |
|---|---|---|---|
| CC[C@]1(C)C[C@H]1/N=C/NC | -5.6 | 51.5 |  |


Start: CC/C(SN/C=C\Cl)=C(/C)F

| product | reaction energy (kcal/mol) | barrier (kcal/mol) | kind |
|---|---|---|---|
| CCC(=S)[C@](C)(F)[C@H](Cl)C=N | -10.3 | 27.2 | [3,3] sigmatropic shift |
| CC[C@]1([C@@H](Cl)C=N)S[C@]1(C)F | -7.8 | 49.6 |  |
| CCC(=S)C(C)F.N=C=CCl | +25.0 | 56.9 |  |


Start: C=C=C1C=CSBC1=C

| product | reaction energy (kcal/mol) | barrier (kcal/mol) | kind |
|---|---|---|---|
| C#CC1=C(C)BSC=C1 | -12.0 | 38.7 | [1,5] hydrogen shift |
| C=C=[B-]1[S+]=CC=C1C=C | +5.0 | 55.8 |  |
| C=C1BC(=C)C1=CC=S | +37.0 | 67.9 | [1,5] shift of a group |
| C#CBS/C=C\C#CC | +32.3 | 69.4 |  |


Start: C=NC/N=C\Cl.CN(C)C(N)S

| product | reaction energy (kcal/mol) | barrier (kcal/mol) | kind |
|---|---|---|---|
| C=NC/N=C\NC(S)N(C)C.Cl | -4.4 | 21.9 |  |